Calculated relative energies of isomers, eV (gas phase, no zero-point energy; best shapes found; from a machine-learned potential)

CO[C@@H]1[SiH2]SN[C@H]1N < COC(C=N)[SiH2]SN < COC(CN=N)[SiH2]S < COC1CNNS[SiH2]1 < COC1CN[NH+]([S-])[SiH2]1
0.00, 0.47 ± 0.03, 0.94 ± 0.02, 1.06 ± 0.02, 1.73 ± 0.03

C=C(Br)C(=O)C#N < N#CC1=C(Br)CO1 < N=C=C1OC=C1Br < N#C[C-]1[O+]=CC1Br
0.00, 1.10 ± 0.02, 2.49 ± 0.02, 2.95 ± 0.09

CC1=CCCC(C)(O)C1=N < C[C@@H]1C(=N)[C@]2(C)CC[C@H]1O2 < CC(=O)CC/C=C(/C)C=N < CC/C=C(/C)C(=N)C(C)=O < CC1=CCC[C@@]2(C)O[C@@]12N < C=C1[C@@H]2CC[C@@](C)(O)[C@]12N
0.00, 0.19 ± 0.03, 0.71 ± 0.03, 0.72 ± 0.03, 0.76 ± 0.03, 1.48 ± 0.03

CCC1NC(=S)OC1=O < CCC(N=C=S)C(=O)O < CCC1N=C(S)OC1=O < CC/C(C=O)=N/C(=O)S < CCC(=C=O)NC(=O)S
0.00, 0.20 ± 0.03, 0.36 ± 0.03, 1.15 ± 0.03, 1.20 ± 0.03